Calculated reactions, lowest barriers found (gas phase, electronic energies; relative to separate molecules; products apart, ions in contact; closed-shell steps only)

{
  "reactant": "C=CCCCl.CO",
  "reactions_kj_mol": [
    {
      "product": "COC(C)CCCl",
      "barrier": 201,
      "reaction_energy": -86,
      "error": 2,
      "type": "addition"
    },
    {
      "product": "OCCCCCCl",
      "barrier": 266,
      "reaction_energy": -111,
      "error": 9,
      "type": "addition"
    },
    {
      "product": "CCC(O)CCCl",
      "barrier": 342,
      "reaction_energy": -124,
      "error": 2
    },
    {
      "product": "CC(CO)CCCl",
      "barrier": 349,
      "reaction_energy": -115,
      "error": 2
    }
  ]
}

* * *

{
  "reactant": "CO.FCCCl",
  "reactions_kj_mol": [
    {
      "product": "COCCF.Cl",
      "barrier": 244,
      "reaction_energy": 9,
      "error": 2
    },
    {
      "product": "COC(C)Cl.F",
      "barrier": 301,
      "reaction_energy": -49,
      "error": 2
    }
  ]
}

* * *

{
  "reactant": "CO.CP(C)CCl",
  "reactions_kj_mol": [
    {
      "product": "CCl.COP(C)C",
      "barrier": 307,
      "reaction_energy": -35,
      "error": 2
    }
  ]
}

* * *

{
  "reactant": "CO.ClCC1CO1",
  "reactions_kj_mol": [
    {
      "product": "C[OH+]C(C[O-])CCl",
      "barrier": 249,
      "reaction_energy": 181,
      "error": 2
    },
    {
      "product": "C=O.OCCCCl",
      "barrier": 258,
      "reaction_energy": -79,
      "error": 2
    }
  ]
}

* * *

{
  "reactant": "CN=[N+]=[N-].FC(F)(F)c1ccc(CCl)cc1",
  "reactions_kj_mol": [
    {
      "product": "CN1N=N[C@@H]2C(CCl)=CC=C(C(F)(F)F)[C@@H]21",
      "barrier": 129,
      "reaction_energy": 14,
      "error": 5,
      "type": "[3+2] cycloaddition"
    },
    {
      "product": "CN1N=N[C@@H]2C=C(C(F)(F)F)C=C[C@@]21CCl",
      "barrier": 130,
      "reaction_energy": 21,
      "error": 5,
      "type": "[3+2] cycloaddition"
    },
    {
      "product": "CN1N=N[C@@]2(CCl)C=CC(C(F)(F)F)=C[C@@H]12",
      "barrier": 133,
      "reaction_energy": 13,
      "error": 5,
      "type": "[3+2] cycloaddition"
    }
  ]
}

* * *

{
  "reactant": "CC(C)(C)CCl.CN=[N+]=[N-]",
  "reactions_kj_mol": [
    {
      "product": "CN=[N+]=NCC(C)(C)C.[Cl-]",
      "barrier": 271,
      "reaction_energy": 126,
      "error": 3,
      "type": "substitution at carbon"
    },
    {
      "product": "CN[N+](=[N-])C(Cl)C(C)(C)C",
      "barrier": 305,
      "reaction_energy": 77,
      "error": 3,
      "type": "addition"
    }
  ]
}

* * *

{
  "reactant": "CN=[N+]=[N-].[SiH3]CCl",
  "reactions_kj_mol": [
    {
      "product": "CN/N=N\\[SiH2]CCl",
      "barrier": 119,
      "reaction_energy": -114,
      "error": 2,
      "type": "addition"
    }
  ]
}

* * *

{
  "reactant": "COO.[SiH3]CCl",
  "reactions_kj_mol": [
    {
      "product": "COO[SiH2]CCl.[H][H]",
      "barrier": 150,
      "reaction_energy": -77,
      "error": 2
    }
  ]
}

* * *

{
  "reactant": "C=COC.OB(O)CCl",
  "reactions_kj_mol": [
    {
      "product": "COC(C)OB(O)CCl",
      "barrier": 175,
      "reaction_energy": -59,
      "error": 3,
      "type": "addition"
    },
    {
      "product": "COCCOB(O)CCl",
      "barrier": 274,
      "reaction_energy": -34,
      "error": 3,
      "type": "addition"
    },
    {
      "product": "C=COB(O)CCl.CO",
      "barrier": 286,
      "reaction_energy": 26,
      "error": 3
    },
    {
      "product": "CO[C@@H](C)[C@H](Cl)B(O)O",
      "barrier": 333,
      "reaction_energy": -98,
      "error": 3,
      "type": "addition"
    }
  ]
}

* * *

{
  "reactant": "C=COC.OCCCl",
  "reactions_kj_mol": [
    {
      "product": "COC(C)OCCCl",
      "barrier": 180,
      "reaction_energy": -78,
      "error": 2,
      "type": "addition"
    },
    {
      "product": "COCCOCCCl",
      "barrier": 270,
      "reaction_energy": -37,
      "error": 2,
      "type": "addition"
    },
    {
      "product": "COC(O)CCCCl",
      "barrier": 345,
      "reaction_energy": -124,
      "error": 2
    }
  ]
}

* * *

{
  "reactant": "C=COC.Cc1ccc(CCl)cc1",
  "reactions_kj_mol": [
    {
      "product": "CO[C@@H]1C[C@@H]2C=C(CCl)[C@H]1C=C2C",
      "barrier": 159,
      "reaction_energy": 0,
      "error": 4,
      "type": "[4+2] cycloaddition"
    }
  ]
}

* * *

{
  "reactant": "C=COC.FC(F)(F)OCCl",
  "reactions_kj_mol": [
    {
      "product": "COC(Cl)CCOC(F)(F)F",
      "barrier": 211,
      "reaction_energy": -127,
      "error": 3
    },
    {
      "product": "COC(F)CC(F)(F)OCCl",
      "barrier": 385,
      "reaction_energy": -96,
      "error": 3
    },
    {
      "product": "COC(CC(F)(F)F)OCCl",
      "barrier": 386,
      "reaction_energy": -101,
      "error": 3
    }
  ]
}